Calculated reaction energies (electronic energies, gas phase; reactants and products apart; closed-shell steps only; ±0.6 kcal/mol)

{
 "reactant": "B.COCc1ccco1",
 "reactions_kcal_mol": [
  {
   "product": "B[C@@H]1C=CO[C@H]1COC",
   "reaction_energy": -13.1,
   "type": "addition"
  },
  {
   "product": "Bc1ccoc1COC.[H][H]",
   "reaction_energy": -8.0
  },
  {
   "product": "C[O+]1[BH2-]C2(C=CCO2)C1",
   "reaction_energy": -15.1
  },
  {
   "product": "C=CC1[BH2-][O+](C)CC1=O",
   "reaction_energy": -31.2
  }
 ]
}
{
 "reactant": "C=P.COCc1ccc(Cl)cc1",
 "reactions_kcal_mol": [
  {
   "product": "COCC1=C[C@@H]2CP[C@H]1C=C2Cl",
   "reaction_energy": -9.1,
   "type": "[4+2] cycloaddition"
  },
  {
   "product": "COCC1=C[C@@H]2PC[C@H]1C=C2Cl",
   "reaction_energy": -9.5,
   "type": "[4+2] cycloaddition"
  },
  {
   "product": "C=PC1(COC)C=CC(Cl)=CC1",
   "reaction_energy": 6.7,
   "type": "addition"
  },
  {
   "product": "COCC1=C=CC(Cl)=CC1CP",
   "reaction_energy": 50.3,
   "type": "addition"
  }
 ]
}
{
 "reactant": "C#CCCOC.CN(C)C",
 "reactions_kcal_mol": [
  {
   "product": "C=CCCOC.C=[N+]([CH2-])C",
   "reaction_energy": 15.4
  }
 ]
}
{
 "reactant": "C/C=C\\C/C(C)=C(/CC)CS",
 "reactions_kcal_mol": [
  {
   "product": "C=C[C@@H]1C[C@@H](C)[C@@]1(CC)CS",
   "reaction_energy": 3.0
  },
  {
   "product": "C.C=C(CS)C(=C)C/C=C\\C",
   "reaction_energy": 18.7,
   "type": "loss of methane"
  }
 ]
}
{
 "reactant": "NCOCc1ccc(Cl)cc1",
 "reactions_kcal_mol": [
  {
   "product": "CN.O=Cc1ccc(Cl)cc1",
   "reaction_energy": 6.9,
   "type": "loss of methylamine"
  },
  {
   "product": "ClC1=C[C@@H]2NCOC[C@H]2C=C1",
   "reaction_energy": 23.6
  },
  {
   "product": "ClC1=CCC2(C=C1)COCN2",
   "reaction_energy": 22.2
  },
  {
   "product": "N[C@@H]1OCC2=CCC(Cl)=C[C@H]21",
   "reaction_energy": 13.0
  }
 ]
}
{
 "reactant": "CCCC(=C=S)NNC",
 "reactions_kcal_mol": [
  {
   "product": "CCCC(=C\\[S-])/[NH+]=N/C",
   "reaction_energy": -10.7,
   "type": "[1,4] hydrogen shift"
  },
  {
   "product": "C=N.CCCC(=N)C=S",
   "reaction_energy": -14.7
  },
  {
   "product": "CNN[C@@]12CCC[C@@H]1S2",
   "reaction_energy": -27.2
  },
  {
   "product": "CCC/C(C=S)=N\\NC",
   "reaction_energy": -23.1,
   "type": "[1,3] hydrogen shift"
  },
  {
   "product": "C=CC.CNNC#CS",
   "reaction_energy": 37.4,
   "type": "loss of propene"
  }
 ]
}
{
 "reactant": "CN(N)C=S.P/C=C/CC=S",
 "reactions_kcal_mol": [
  {
   "product": "CN(N)[C@@H](S)[C@@H](C=P)CC=S",
   "reaction_energy": -5.8,
   "type": "addition"
  }
 ]
}
{
 "reactant": "FC1=CS[C@@H]2CCN[C@H]12",
 "reactions_kcal_mol": [
  {
   "product": "F[C@@H]1[C]S[C@@H]2CCN[C@H]12",
   "reaction_energy": 41.8,
   "type": "[1,2] hydrogen shift"
  },
  {
   "product": "F/C(C=S)=C1/CCCN1",
   "reaction_energy": 1.4
  },
  {
   "product": "N=CCC1C=C(F)CS1",
   "reaction_energy": 6.3
  },
  {
   "product": "F[C@@H](C=S)[C@@H]1C=CCN1",
   "reaction_energy": 18.9
  },
  {
   "product": "F/C(=C/S)C1C=CCN1",
   "reaction_energy": 19.6
  },
  {
   "product": "FC(C=S)C1=CCCN1",
   "reaction_energy": 15.3
  },
  {
   "product": "FC1=C/SCCC/N=C\\1",
   "reaction_energy": 12.3
  },
  {
   "product": "C=N[C@@H]1C(F)=CS[C@@H]1C",
   "reaction_energy": 14.4
  }
 ]
}